Computed reactions, easiest found (electronic energies, gas phase; relative to separate molecules; machine-learned potential, ±0.7 kcal/mol)

From NO.O=C1C=C(Br)C(=O)O1

| product | barrier (kcal/mol) | reaction energy (kcal/mol) |
|---|---|---|
| O=C(/C=C(/Br)C(=O)O)NO | 20.2 | -11.1 |
| O=C(O)/C=C(/Br)C(=O)NO | 22.3 | -14.1 |
| O=C1OC(O)(NO)C=C1Br | 30.2 | -8.1 |
| O=C1CC(Br)(NO)C(=O)O1 | 39.3 | -21.1 |

* * *

From CC#CC1=CC(=O)OC1=O.c1c[nH]cn1

| product | barrier (kcal/mol) | reaction energy (kcal/mol) |
|---|---|---|
| CC1=C=C2C(=O)OC(=O)[C@@H]2[C@@H]2NC=N[C@H]12 | 32.7 | +2.7 |
| CC=C=C1C(=O)OC(=O)C1c1ncc[nH]1 | 46.5 | -24.6 |
| CC(=C=C1CC(=O)OC1=O)c1ncc[nH]1 | 46.8 | -27.5 |